Loss of hydrogen chloride, calculated (gas phase, electronic energies; products apart; closed-shell steps only; ±2 kJ/mol)

barrier, reaction energy in kJ/mol
- C/N=N\[C@@H](Cl)[C@@H](C)P → C=N/N=C/C(C)P.Cl: 195, 4
- NC[C@@](Cl)(Br)N[C@@H](O)S → Cl.NC/C(Br)=N/C(O)S: 121, 48
- OC1(Cl)NCO1 → Cl.O=C1NCO1: 46, -46
- CC1=CC(Cl)=NCB1 → C=C1BCN=C=C1.Cl: 343, 301
- C[C@@](N)(Cl)[C@H](N)NSN → CC(=N)C(N)NSN.Cl: 103, 89
- O=C(Cl)C1COC1 → Cl.O=C=C1COC1: 205, 143